Easiest reactions found, calculated (gas phase, electronic energies; machine-learned potential)

Start: C=C1C=C(N)OC2(S)ON12
  NC(=O)C1C/C1=N/C(=O)S   barrier 14.2 ± 2.1 kcal/mol; reaction energy -49.5 ± 0.7 kcal/mol
  C=C1C=C(N)OC(=S)ON1   barrier 37.7 ± 0.7 kcal/mol; reaction energy -4.9 ± 0.7 kcal/mol
  C=C1C=C(N)OC(=S)N1O   barrier 39.6 ± 0.7 kcal/mol; reaction energy -24.4 ± 0.7 kcal/mol